Lowest calculated barriers found (electronic energies, gas phase; products apart)

{
  "reactant": "C=C(C)[C@]1(Cl)CC[C@@H]1O",
  "reactions_kcal_mol": [
    {
      "product": "CC(C)=C(Cl)CCC=O",
      "barrier": 31.1,
      "reaction_energy": -13.7,
      "error": 0.6
    },
    {
      "product": "C=C(C)C(Cl)CCC=O",
      "barrier": 76.1,
      "reaction_energy": -12.3,
      "error": 0.6
    }
  ]
}


{
  "reactant": "CO[C@]1(N)C=CC[C@@H](Cl)O1",
  "reactions_kcal_mol": [
    {
      "product": "COC(=N)/C=C\\CC(O)Cl",
      "barrier": 39.2,
      "reaction_energy": 2.9,
      "error": 0.7
    },
    {
      "product": "CO.N=C1C=CCC(Cl)O1",
      "barrier": 52.1,
      "reaction_energy": 11.0,
      "error": 0.7,
      "type": "loss of methanol"
    },
    {
      "product": "C=CCC(Cl)OC(=N)OC",
      "barrier": 89.1,
      "reaction_energy": 7.8,
      "error": 0.8
    }
  ]
}


{
  "reactant": "COP/C=C(/O)CBr",
  "reactions_kcal_mol": [
    {
      "product": "Br.C=C(O)/C=P\\OC",
      "barrier": 42.3,
      "reaction_energy": 11.1,
      "error": 0.6,
      "type": "loss of hydrogen bromide"
    },
    {
      "product": "CO/P=C/C(O)CBr",
      "barrier": 46.4,
      "reaction_energy": 1.5,
      "error": 0.6,
      "type": "[1,3] hydrogen shift"
    },
    {
      "product": "C=C(O)C(Br)POC",
      "barrier": 54.1,
      "reaction_energy": 3.0,
      "error": 2.1,
      "type": "[1,3] shift of a group"
    },
    {
      "product": "C=O.OC(C=P)CBr",
      "barrier": 57.5,
      "reaction_energy": 32.3,
      "error": 0.6,
      "type": "loss of formaldehyde"
    },
    {
      "product": "COPCC(=O)CBr",
      "barrier": 58.4,
      "reaction_energy": -6.5,
      "error": 0.6,
      "type": "[1,3] hydrogen shift"
    }
  ]
}


{
  "reactant": "N[C@H]1CC(O)=N[C@H]1CO",
  "reactions_kcal_mol": [
    {
      "product": "N[C@H]1CC(=O)N[C@H]1CO",
      "barrier": 43.2,
      "reaction_energy": -10.9,
      "error": 0.6,
      "type": "[1,3] hydrogen shift"
    },
    {
      "product": "N.OCC1C=CC(O)=N1",
      "barrier": 52.8,
      "reaction_energy": 10.8,
      "error": 0.6,
      "type": "loss of ammonia"
    },
    {
      "product": "N[C@H]1C[C@]2(O)N[C@H]1CO2",
      "barrier": 53.5,
      "reaction_energy": 6.0,
      "error": 0.6
    },
    {
      "product": "C=O.N[C@@H]1C=N[C@@H](O)C1",
      "barrier": 66.4,
      "reaction_energy": 32.8,
      "error": 0.6,
      "type": "loss of formaldehyde"
    },
    {
      "product": "N=CCC(O)/N=C/CO",
      "barrier": 82.3,
      "reaction_energy": 24.7,
      "error": 0.7
    },
    {
      "product": "CO.NC1C=NC(O)=C1",
      "barrier": 84.8,
      "reaction_energy": 34.9,
      "error": 0.6,
      "type": "loss of methanol"
    },
    {
      "product": "OC[C@@H]1N[C@@]2(O)C[C@@H]1N2",
      "barrier": 85.3,
      "reaction_energy": 29.7,
      "error": 0.6
    }
  ]
}